Calculated reactions, lowest barriers found (gas phase, no zero-point energy; relative to the pair in contact; products in contact; from a machine-learned potential)

**CSC[O-].F**
  C[S-].OCF   Ea = 43.0 ± 0.4 kcal/mol, ΔE = 6.5 ± 0.4 kcal/mol
  CSC=O.[F-].[H][H]   Ea = 50.3 ± 0.3 kcal/mol, ΔE = 28.1 ± 0.3 kcal/mol  (loss of hydrogen)
  CSCF.[OH-]   Ea = 85.2 ± 0.3 kcal/mol, ΔE = 36.0 ± 0.4 kcal/mol
**C=CC(=O)Cc1ccco1.C=[N+]([O-])[O-]**
  O=[N+]([O-])CC/C=C(\[O-])Cc1ccco1   Ea = 5.9 ± 1.0 kcal/mol, ΔE = -22.8 ± 1.0 kcal/mol  (addition)
  C=CC(=O)CC(=O)C(/C=C\[O-])CN=O   Ea = 34.5 ± 1.1 kcal/mol, ΔE = -26.5 ± 1.0 kcal/mol
**C=[N+]([O-])[O-].COC(=O)/C=C/c1ccc(C)cc1**
  COC([O-])(/C=C/c1ccc(C)cc1)C[N+](=O)[O-]   Ea = 14.2 ± 1.2 kcal/mol, ΔE = 7.1 ± 1.2 kcal/mol  (addition)
**C=C[O-].FCCl**
  C=COCF.[Cl-]   Ea = 12.0 ± 0.4 kcal/mol, ΔE = -25.9 ± 0.4 kcal/mol  (substitution at carbon)
  O=CCCF.[Cl-]   Ea = 18.2 ± 0.4 kcal/mol, ΔE = -46.1 ± 0.4 kcal/mol  (substitution at carbon)
  C=COCCl.[F-]   Ea = 28.3 ± 0.4 kcal/mol, ΔE = -2.5 ± 0.4 kcal/mol  (substitution at carbon)